Computed reactions and their energies (gas phase, electronic energies; reactants and products apart; ±3 kJ/mol)

{"reactant": "C=C(O)N(C)CC(C)C", "reactions_kj_mol": [{"product": "C=C([O-])[NH+](C)CC(C)C", "reaction_energy": 56, "type": "[1,3] hydrogen shift"}, {"product": "CC(=O)N(C)CC(C)C", "reaction_energy": -102, "type": "[1,3] hydrogen shift"}, {"product": "C#CN(C)CC(C)C.O", "reaction_energy": 152, "type": "loss of water"}]}


{"reactant": "C=C1NC1CCl.C=N/C(C)=C/S", "reactions_kj_mol": [{"product": "C=N[C@](C)(C=S)[C@@]1(C)N[C@@H]1CCl", "reaction_energy": -123, "type": "addition"}, {"product": "C=C1[C@H](CCl)N1[C@@H](S)/C(C)=N\\C", "reaction_energy": -77, "type": "addition"}, {"product": "C=NC(=C)[C@H](S)C[C@@H]1N[C@@H]1CCl", "reaction_energy": -126, "type": "addition"}]}


{"reactant": "C/C=C(/CC)C(C)S", "reactions_kj_mol": [{"product": "C=C/C(=C/C)CC.S", "reaction_energy": 72, "type": "loss of hydrogen sulfide"}]}


{"reactant": "CC(=C=O)OC(C)(N)O", "reactions_kj_mol": [{"product": "CC(=O)C=O.CC(N)=O", "reaction_energy": -83}, {"product": "CC(N)=O.CC(O)=C=O", "reaction_energy": 2}, {"product": "CC(=N)O.CC(=O)C=O", "reaction_energy": -39}, {"product": "CC(=O)OC(C)=C=O.N", "reaction_energy": -1, "type": "loss of ammonia"}, {"product": "Cc1[nH+]c([O-])c(C)o1.O", "reaction_energy": -26, "type": "loss of water"}, {"product": "C=C(N)O.CC(=O)C=O", "reaction_energy": 16}, {"product": "CC(=N)O.CC(O)=C=O", "reaction_energy": 47}, {"product": "C[C@]1(C=O)C[C@](N)(O)O1", "reaction_energy": -45}]}